Computed reactions, easiest found (gas phase, no zero-point energy; relative to separate molecules; closed-shell steps only)

**CC=C=N/C=C/C**

| product | reaction energy (kcal/mol) | barrier (kcal/mol) |
|---|---|---|
| C[C@@H]1C#[N+][CH-][C@@H]1C | 40.7 ± 2.1 | 54.5 ± 0.5 |
| C=CC1=NC1CC | 8.4 ± 0.5 | 60.2 ± 0.5 |
| C=CC1N=C1CC | 8.2 ± 0.5 | 71.8 ± 0.6 |
| C=C/C=N/C=C/C | -10.6 ± 0.5 | 86.1 ± 0.5 |

**CC1=C2CC(=NC1)C(C)CO2**

| product | reaction energy (kcal/mol) | barrier (kcal/mol) |
|---|---|---|
| C=C(C)C(=C)OCC(C)C#N | -30.1 ± 0.8 | 21.9 ± 0.8 |
| C[C@@H]1CO[C@]23C[C@]12N=C[C@H]3C | -22.4 ± 0.8 | 38.8 ± 0.8 |
| CC1=CN[C@@]23C[C@@]12OC[C@@H]3C | -19.6 ± 0.8 | 44.1 ± 0.8 |
| CC1=C(/C)OCC(C)[C]/N=C\1 | 44.4 ± 0.8 | 86.0 ± 0.8 |

**CN1NC1N.O/C=C(\O)C=S**

| product | reaction energy (kcal/mol) | barrier (kcal/mol) |
|---|---|---|
| CN1C(N)N1S/C=C(\O)CO | -3.1 ± 0.8 | 59.2 ± 0.8 |

**CC/C(Cl)=N\Br.OCC12CC1=N2**

| product | reaction energy (kcal/mol) | barrier (kcal/mol) |
|---|---|---|
| CC[C@@](Cl)(NBr)OC[C@]12CC1=N2 | -9.9 ± 0.8 | 43.9 ± 0.9 |